Computed reactions and barriers (gas phase, no zero-point energy; reactants and products apart; closed-shell steps only; from a machine-learned potential)

C1=[C:3]([CH2:2][OH:1])CCCN1>>C1=[CH:3]CCCN1.[O:1]=[CH2:2]
broken O1–H4, C2–C3; formed C3–H4
barrier 283 ± 2 kJ/mol; ΔE = 91 ± 2 kJ/mol

C1CN[CH:3]=[C:2](C[OH:1])C1>>C1CN[CH2:3][C:2]2(C1)C[O:1]2
broken O1–H4; formed O1–C2, C3–H4
barrier 320 ± 2 kJ/mol; ΔE = 60 ± 2 kJ/mol

OCC1=C[NH:1][CH2:2][CH2:3]C1>>OC/C(=C/[NH2:1])C[CH:3]=[CH2:2]
broken N1–C2, C3–H4; formed N1–H4
barrier 347 ± 2 kJ/mol; ΔE = 65 ± 2 kJ/mol

OCC1=C[NH:1][CH2:2][CH2:3]C1>>OC/C(=C/[N:1]=[CH2:2])C[CH3:3]
broken N1–H4, C2–C3; formed C3–H4
barrier 444 ± 2 kJ/mol; ΔE = 76 ± 2 kJ/mol

* * *

C1CS[P:2]([CH3:1])O1.CC[CH2:3][S:4]SC>>CC[CH2:3][CH3:1].CS[S:4][P:2]1OCCS1
broken C1–P2, C3–S4; formed C1–C3, P2–S4
barrier 387 ± 9 kJ/mol; ΔE = -55 ± 4 kJ/mol